Computed barriers and reaction energies (electronic energies, gas phase; ±4 kJ/mol)

reactant: O=C(CC([NH2:1])=[O:2])C(=O)Cc1ccco1
product: O=C(CC(=[NH:1])[OH:2])C(=O)Cc1ccco1
bonds: broken N1–H3; formed O2–H3
barrier: 197 kJ/mol
reaction energy: 55 kJ/mol

reactant: N[C:3](CC(=O)C(=O)[CH2:1]c1occ[cH:2]1)=[O:4]
product: N[C@@:3]1([OH:4])CC(=O)C(=O)[CH:1]=C2OC=C[C@@H:2]21
bonds: broken C1–H5; formed C2–C3, O4–H5
barrier: 213 kJ/mol
reaction energy: 87 kJ/mol

reactant: O=C(CC([NH2:3])=[O:4])[C:1](Cc1ccco1)=[O:2]
product: O=C1CC(=[NH:3])[O:4][C:1]1(Cc1ccco1)[OH:2]
bonds: broken N3–H5; formed C1–O4, O2–H5
barrier: 220 kJ/mol
reaction energy: 44 kJ/mol

reactant: O=C(Cc1ccco1)[C:1](CC([NH2:3])=[O:4])=[O:2]
product: O=C(Cc1ccco1)[C:1]1([OH:2])CC(=[NH:3])[O:4]1
bonds: broken N3–H5; formed C1–O4, O2–H5
barrier: 267 kJ/mol
reaction energy: 98 kJ/mol